Computed reactions, easiest found (electronic energies, gas phase; reactants and products apart; closed-shell steps only)

Start: CC(Cl)CN.O=C1CCN1F
* CCN(F)C(=O)NCC(C)Cl, ΔE -40 ± 1 kcal/mol, Ea = 55 ± 1 kcal/mol


Start: C#CCON=O
* C#CC=O.N=O, ΔE 13 ± 2 kcal/mol, Ea = 41 ± 1 kcal/mol
* C=C=CON=O, ΔE -1 ± 1 kcal/mol, Ea = 52 ± 1 kcal/mol  ([3,3] sigmatropic shift)


Start: C=CC(C#CO)C(=O)S
* C[C@@H]1C(=C=O)[C@@H]1C(=O)S, ΔE -19 ± 1 kcal/mol, Ea = 41 ± 1 kcal/mol
* O=C(S)C1=CCC(O)=C1, ΔE -50 ± 1 kcal/mol, Ea = 56 ± 1 kcal/mol
* C=CC1=C=C(O)OC1S, ΔE 9 ± 1 kcal/mol, Ea = 57 ± 1 kcal/mol
* O=C(S)[C@@H]1C2=C(O)C[C@H]21, ΔE 23 ± 1 kcal/mol, Ea = 62 ± 2 kcal/mol
* C#C.O=C(S)C=C=CO, ΔE 29 ± 1 kcal/mol, Ea = 63 ± 1 kcal/mol  (loss of acetylene)
* C=CC(C=C=O)C(=O)S, ΔE -29 ± 1 kcal/mol, Ea = 64 ± 1 kcal/mol


Start: C=NOC(O)C(=N)PO
* C=[NH+][O-].N=C(C=O)PO, ΔE 25 ± 1 kcal/mol, Ea = 26 ± 1 kcal/mol
* CN1OC(O)C(=N)P1O, ΔE -15 ± 1 kcal/mol, Ea = 42 ± 1 kcal/mol
* O/P=C1\NCNOC1O, ΔE -4 ± 1 kcal/mol, Ea = 44 ± 1 kcal/mol
* O=NCN/C(=C/O)PO, ΔE 21 ± 1 kcal/mol, Ea = 46 ± 1 kcal/mol  ([3,3] sigmatropic shift)
* C=NO.N=C(C=O)PO, ΔE 14 ± 1 kcal/mol, Ea = 51 ± 1 kcal/mol
* CN=O.N=C(C=O)PO, ΔE 27 ± 1 kcal/mol, Ea = 57 ± 1 kcal/mol


Start: C=NC1=C=CSC=N1
* C1=NC2=NCC2=CS1, ΔE -28 ± 1 kcal/mol, Ea = 13 ± 1 kcal/mol  (ring closure (ring of 4))
* C#C/C(N=C)=N\C=S, ΔE 2 ± 1 kcal/mol, Ea = 20 ± 1 kcal/mol  (ring opening)
* C#N.C=NC#CC=S, ΔE 16 ± 1 kcal/mol, Ea = 32 ± 1 kcal/mol  (retro-[4+2] cycloaddition)
* C=NC1=NCSC#C1, ΔE 19 ± 1 kcal/mol, Ea = 71 ± 1 kcal/mol  ([1,5] hydrogen shift)


Start: FC(F)C1=CN1.OC1=C(Cl)OC1
* O=C1CO[C@@]1(Cl)[C@@]1(C(F)F)[CH-][NH2+]1, ΔE -38 ± 1 kcal/mol, Ea = 3 ± 1 kcal/mol  (addition)
* O=C1CO[C@@]1(Cl)[C@@H]1[NH2+][C-]1C(F)F, ΔE -51 ± 1 kcal/mol, Ea = 3 ± 1 kcal/mol  (addition)
* O=C1CO[C@@]1(Cl)[C@]1(C(F)F)CN1, ΔE -92 ± 1 kcal/mol, Ea = 7 ± 1 kcal/mol  (addition)
* FC(F)[C-]1[NH2+]C1OC1=C(Cl)OC1, ΔE -17 ± 1 kcal/mol, Ea = 12 ± 1 kcal/mol  (addition)


Start: CC(=O)C1(CBr)CC(N=N)=N1
* C=C(N=N)/N=C(\CBr)C(C)=O, ΔE -3 ± 1 kcal/mol, Ea = 43 ± 1 kcal/mol  (ring opening)
* C=C([O-])C1(CBr)CC(N=N)=[NH+]1, ΔE 44 ± 2 kcal/mol, Ea = 61 ± 1 kcal/mol  ([1,4] hydrogen shift)
* CC(=O)N/N=C1/CC(CBr)=N1, ΔE -15 ± 1 kcal/mol, Ea = 76 ± 1 kcal/mol  ([1,5] shift of a group)
* C=C(CBr)C(C)=O.N#CN=N, ΔE 14 ± 1 kcal/mol, Ea = 79 ± 1 kcal/mol  (retro-[2+2] cycloaddition)
* CC(=O)[C@@]12C/C(=N/N)N1[C@@H]2Br, ΔE 11 ± 1 kcal/mol, Ea = 93 ± 1 kcal/mol
* C=C=O.N=NC1=NC(CBr)C1, ΔE 29 ± 1 kcal/mol, Ea = 96 ± 1 kcal/mol  (loss of ketene)


Start: C=CC/C=C/Br.Cln1cccn1
* ClN1[C@@H]2C=CN1[C@H](C/C=C/Br)C2, ΔE 7 ± 1 kcal/mol, Ea = 35 ± 1 kcal/mol  ([4+2] cycloaddition)
* ClN1N=CCC1C/C=C/C=C/Br, ΔE -10 ± 1 kcal/mol, Ea = 43 ± 1 kcal/mol  (addition)
* C=C/C=C/[C@@H](Br)[C@H]1CC=NN1Cl, ΔE -11 ± 1 kcal/mol, Ea = 43 ± 1 kcal/mol  (addition)
* ClN1N=CCC1C/C=C\C=C\Br, ΔE -10 ± 1 kcal/mol, Ea = 46 ± 1 kcal/mol  (addition)
* C=C/C=C\[C@@H](Br)[C@@H]1CC=NN1Cl, ΔE -10 ± 1 kcal/mol, Ea = 50 ± 1 kcal/mol  (addition)